Isomers, calculated energies in kJ/mol (gas phase, electronic energies; best shapes found; ±2 kJ/mol)

CP(C)C/C=N/O  0
CP(C)/C=C\NO  49
CP(C)CCN=O  69

O=C1C(O)=CCCC1(F)Cl  0
O=C1CCCC(F)(Cl)C1=O  20
O=C1CC[C@@H]2[C@@](F)(Cl)[C@]12O  92
O=CC(=O)CC/C=C(/F)Cl  108
C=CC(F)(Cl)C(=O)C(=C)O  116
C=CCC(=O)/C(O)=C(/F)Cl  135
C=CCC(F)(Cl)C(O)=C=O  179
O=C=C(O)CC/C=C(\F)Cl  186
O=C=C(O)CC/C=C(/F)Cl  192

O/N=C1/CNC2(CC=CO2)C1  0
NC/C(Cc1ccco1)=N/O  0
NC[C@@]1(N=O)C[C@]12CC=CO2  171

C/C=C\C(C)=N/O  0
C/C(=N/O)C1CC1  25
CC/C=C(\C)N=O  48
C=C/C=C(/C)NO  48
CC/C=C(/C)N=O  53

C#CC/C(C)=N/O  0
C#C/C=C(\C)NO  37
C=C1CC1(C)N=O  78

O/N=C/Cc1ccco1  0
O=NCCc1ccco1  64
O/C=C\C=C=C/C=N/O  135
O=N[C@@H]1C[C@]12CC=CO2  169

CC[C@@]1(F)NO[C@H](C)[C@H]1S  0
CC[C@@](F)(NO)[C@@H]1S[C@H]1C  32
CC[C@]1(F)[C@H](S)[C@@H](C)N1O  47
C=C[C@@H](S)[C@@](F)(CC)NO  60

CC(Cl)(CBr)CCBr  0
C[C@@H](Br)[C@@](C)(Cl)CBr  1
CC[C@](Cl)(Br)[C@@H](C)Br  13
CC(C)(CBr)C(Cl)Br  16

CC(=O)CC/C=N/O  0
CC1(O)CC=CN1O  31
C/C(O)=C/C/C=N/O  37
C=C1CCC(NO)O1  54
CC(=O)CCCN=O  68

C/C(C=O)=N/O  0
C/C(C=O)=[NH+]/[O-]  33
CC(C=O)N=O  77